Calculated start, saddle point and product (gas phase, electronic energies; from a machine-learned potential, ±0.7 kcal/mol)

C=C(C)c1ccnc([SiH3])n1 → C=C(C)[C-]1C=CN=C[N+]1=[SiH2]

Start (Å)
C -1.16 0.58 -0.93
C -2.24 0.60 -0.05
N -2.14 0.20 1.21
C -0.92 -0.23 1.60
N 0.17 -0.28 0.84
C 0.06 0.13 -0.44
Si -0.72 -0.75 3.40
C 1.28 0.08 -1.29
C 1.17 0.58 -2.70
C 2.42 -0.40 -0.79
H -1.28 0.91 -1.95
H -3.21 0.94 -0.38
H -0.32 0.42 4.20
H 0.32 -1.79 3.49
H -2.01 -1.27 3.91
H 2.12 0.50 -3.20
H 0.86 1.63 -2.72
H 0.43 0.01 -3.27
H 2.47 -0.76 0.22
H 3.31 -0.44 -1.41

Saddle point (Å), 60.4 kcal/mol above the start
C -1.13 0.64 -0.85
C -2.21 0.64 0.03
N -2.15 0.14 1.26
C -0.95 -0.39 1.59
N 0.17 -0.38 0.85
C 0.08 0.12 -0.38
Si -0.93 -1.48 3.17
C 1.30 0.13 -1.22
C 1.19 0.64 -2.62
C 2.46 -0.32 -0.72
H -1.23 1.05 -1.84
H -3.16 1.05 -0.27
H -0.62 0.10 2.87
H 0.43 -1.56 3.72
H -1.95 -1.01 4.14
H 2.15 0.57 -3.13
H 0.87 1.68 -2.64
H 0.46 0.07 -3.20
H 2.51 -0.69 0.30
H 3.35 -0.32 -1.32

Product (Å), 24.8 kcal/mol from the start
C -0.96 1.23 -0.74
C -1.80 1.97 0.07
N -1.82 1.82 1.40
C -1.01 0.91 1.89
N -0.17 0.10 1.19
C -0.11 0.29 -0.15
Si 0.53 -1.47 2.15
C 0.79 -0.51 -0.98
C 0.36 -0.79 -2.40
C 1.94 -0.98 -0.49
H -0.95 1.39 -1.80
H -2.47 2.71 -0.34
H -0.99 0.76 2.96
H 1.85 -0.82 2.49
H -0.18 -1.04 3.41
H 1.04 -1.51 -2.85
H 0.38 0.11 -3.01
H -0.65 -1.20 -2.44
H 2.29 -0.72 0.50
H 2.58 -1.60 -1.10

Bond lengths, start to saddle to product (Å; atoms in order): C4-Si7 1.89, 1.92, 2.84; Si7-H13 1.48, 1.63, 2.82; C4-H13 2.74, 1.40, 1.08; N5-Si7 2.76, 2.79, 1.97